Computed reactions, easiest found (gas phase, electronic energies; products apart)

reaction, barrier, reaction energy (kcal/mol)
CC(CS)/C(F)=C/N>>C[C@H]1CS[C@@H](N)[C@@H]1F,42.3 ± 0.6,-14.8 ± 0.6
CC(CS)/C(F)=C/N>>C/C=C(/F)CN.C=S,46.8 ± 0.6,32.5 ± 0.6
CC(CS)/C(F)=C/N>>C[C@H](CS)[C@H](F)[C]N,58.9 ± 0.6,29.1 ± 0.6
CC(CS)/C(F)=C/N>>C[C@H]1CS[C@@]1(F)CN,60.4 ± 2.1,-2.4 ± 0.6
CC(CS)/C(F)=C/N>>CC(=C=CN)CS.F,71.3 ± 0.6,26.8 ± 0.6
CC(CS)/C(F)=C/N>>C=C(C)/C(F)=C/N.S,72.1 ± 0.6,16.1 ± 0.6
CC(CS)/C(F)=C/N>>CC(C=C=N)CS.F,75.4 ± 0.6,19.4 ± 0.6